Easiest reactions found, calculated (electronic energies, gas phase; closed-shell steps only; machine-learned potential)

C[C@@H]1CC(=N)[C@@]1(C#N)[C@@H](C)N
→ C[C@H](CC#N)[C@H](C#N)[C@@H](C)N: barrier 78.4 ± 0.8 kcal/mol, ΔE = -19.4 ± 0.8 kcal/mol
→ C[C@H](CC=N)[C@@]1(C#N)N[C@@H]1C: barrier 80.7 ± 2.3 kcal/mol, ΔE = 12.1 ± 0.8 kcal/mol